Reactions found by calculation (gas phase, electronic energies; products apart; closed-shell steps only; machine-learned potential)

reactant: C1=C2NCSN[CH:1]2[O:2]1
product: C(C1=[CH:1]NSCN1)=[O:2]
bonds: broken C1–O2
reaction energy: -158 ± 2 kJ/mol
barrier: 35 ± 2 kJ/mol

reactant: C1=C2N[CH2:1][S:2]NC2O1
product: C1=C([NH+]=[CH2:1])C(N[S-:2])O1
bonds: broken C1–S2
reaction energy: 185 ± 9 kJ/mol
barrier: 201 ± 9 kJ/mol

reactant: C1N[C:2]2=[CH:1][O:4][CH:3]2NS1
product: C(N[C:2]#[CH:1])SN[CH:3]=[O:4]
bonds: broken C1–O4, C2–C3
reaction energy: -36 ± 2 kJ/mol
barrier: 234 ± 2 kJ/mol


reactant: C=[C:1]=C/N=C(/F)C=[NH:2]
product: C=[C:1]1C=NC(F)=C[NH:2]1
bonds: formed C1–N2
reaction energy: -142 ± 3 kJ/mol
barrier: 110 ± 3 kJ/mol

reactant: C=[C:1]=C/N=[C:2](/F)[CH:3]=[NH:4]
product: C=[C:1]1C=N[C@:2]2(F)[C@H:3]1[NH:4]2
bonds: formed C1–C3, C2–N4
reaction energy: -67 ± 2 kJ/mol
barrier: 144 ± 9 kJ/mol


reactant: CC(C)[CH:1](C)[CH2:2][OH:3]
product: CC(C)[C:1](C)=[CH2:2].[OH2:3]
bonds: broken C1–H4, C2–O3; formed O3–H4
reaction energy: 37 ± 1 kJ/mol
barrier: 301 ± 1 kJ/mol

reactant: CC(C)[CH:1](C)[CH2:2][OH:3]
product: CC(C)[CH2:1]C.[CH2:2]=[O:3]
bonds: broken C1–C2, O3–H4; formed C1–H4
reaction energy: 76 ± 1 kJ/mol
barrier: 380 ± 1 kJ/mol

reactant: CC(C)[CH:1](C)[CH2:2][OH:3]
product: CC(C)[C:1](C)([CH3:2])[OH:3]
bonds: broken C1–H4, C2–O3; formed C1–O3, C2–H4
reaction energy: -24 ± 1 kJ/mol
barrier: 391 ± 1 kJ/mol

reactant: C[CH:1]([CH2:2][OH:3])[CH:4](C)C
product: C[CH:1]=[CH2:2].C[CH:4](C)[OH:3]
bonds: broken C1–C4, C2–O3; formed O3–C4
reaction energy: 84 ± 1 kJ/mol
barrier: 444 ± 8 kJ/mol


reactant: C/C(CN)=N\[SiH:1]([CH3:2])[SH:3]
product: C/C(CN)=N\[SiH:1]=[S:3].[CH4:2]
bonds: broken Si1–C2, S3–H4; formed C2–H4
reaction energy: 90 ± 2 kJ/mol
barrier: 223 ± 2 kJ/mol

reactant: C[SiH](S)/[N:3]=[C:1](\C)C[NH2:2]
product: C[Si@@H](S)[NH:3][C@@:1]1(C)C[NH:2]1
bonds: broken N2–H4; formed C1–N2, N3–H4
reaction energy: 51 ± 2 kJ/mol
barrier: 245 ± 2 kJ/mol

reactant: C/C([CH2:1]N)=[N:2]\[SiH](C)S
product: C/C(=[CH:1]\N)[NH:2][SiH](C)S
bonds: broken C1–H3; formed N2–H3
reaction energy: -2 ± 2 kJ/mol
barrier: 265 ± 2 kJ/mol

reactant: C/C(CN)=N\[SiH:1]([CH3:2])[SH:3]
product: C/C(CN)=N\[SiH:1]=[CH2:2].[SH2:3]
bonds: broken Si1–S3, C2–H4; formed S3–H4
reaction energy: 296 ± 2 kJ/mol
barrier: 341 ± 2 kJ/mol


reactant: N=C(CF)[CH:3](N=[S:4])[N:2]=[CH2:1]
product: N=C(CF)/[CH:3]=N/[SH:4].[CH:1]#[N:2]
bonds: broken C1–H5, N2–C3; formed S4–H5
reaction energy: -81 ± 9 kJ/mol
barrier: 89 ± 9 kJ/mol

reactant: C=N[CH:1](N=[S:2])[C:3](CF)=[NH:4]
product: C=N[C:1]1=N[S:2][NH:4][CH:3]1CF
bonds: broken C1–H5; formed S2–N4, C3–H5
reaction energy: -132 ± 9 kJ/mol
barrier: 140 ± 9 kJ/mol

reactant: C=N[CH:1](N=S)C(CF)=[NH:2]
product: C=N/[C:1](N=S)=C(\CF)[NH2:2]
bonds: broken C1–H3; formed N2–H3
reaction energy: -94 ± 9 kJ/mol
barrier: 194 ± 9 kJ/mol

reactant: FC[C:3]([CH:2](N=S)N=[CH2:1])=[NH:4]
product: FC[CH:3]1[C:2](N=S)=N[CH2:1][NH:4]1
bonds: broken C2–H5; formed C1–N4, C3–H5
reaction energy: -61 ± 9 kJ/mol
barrier: 196 ± 9 kJ/mol


reactant: CC(C(=S)[SH:2])=[NH:1]
product: CC(C(=S)[S-:2])=[NH2+:1]
bonds: broken S2–H3; formed N1–H3
reaction energy: 18 ± 2 kJ/mol
barrier: 38 ± 2 kJ/mol

reactant: CC(C(S)=[S:2])=[NH:1]
product: CC1=C(S)[S:2][NH:1]1
bonds: formed N1–S2
reaction energy: 95 ± 2 kJ/mol
barrier: 212 ± 9 kJ/mol

reactant: CC(=[NH:1])[C:2](S)=[S:3]
product: CC1=[N:1][C:2]1(S)[SH:3]
bonds: broken N1–H4; formed N1–C2, S3–H4
reaction energy: 127 ± 2 kJ/mol
barrier: 239 ± 9 kJ/mol

reactant: CC(=[NH:1])[C:2](=S)[SH:3]
product: CC([NH:1][SH:3])=[C:2]=S
bonds: broken C2–S3; formed N1–S3
reaction energy: 132 ± 2 kJ/mol
barrier: 300 ± 9 kJ/mol

reactant: S=C(S)C([CH3:1])=[NH:2]
product: S=C(S)C(=[CH2:1])[NH2:2]
bonds: broken C1–H3; formed N2–H3
reaction energy: 11 ± 2 kJ/mol
barrier: 303 ± 2 kJ/mol